Computed reactions, easiest found (electronic energies, gas phase; products apart; closed-shell steps only)

{
  "reactant": "C1=NN2ON2S1",
  "reactions_kcal_mol": [
    {
      "product": "[N-]=N/C=[S+]\\N=O",
      "barrier": 3,
      "reaction_energy": -41,
      "error": 1
    }
  ]
}

{
  "reactant": "CCO[C@@](C)(C=O)C[C@H](C)F",
  "reactions_kcal_mol": [
    {
      "product": "C/C=C/C(C)(C=O)OCC.F",
      "barrier": 62,
      "reaction_energy": 15,
      "error": 1,
      "type": "loss of hydrogen fluoride"
    },
    {
      "product": "C=CCC(C)(C=O)OCC.F",
      "barrier": 64,
      "reaction_energy": 15,
      "error": 1,
      "type": "loss of hydrogen fluoride"
    },
    {
      "product": "C=C.C[C@H](F)C[C@@](C)(O)C=O",
      "barrier": 71,
      "reaction_energy": 14,
      "error": 1,
      "type": "loss of ethylene"
    }
  ]
}

{
  "reactant": "C=N/C(N)=C/C(F)(Cl)CC",
  "reactions_kcal_mol": [
    {
      "product": "C=NC(N)(Cl)/C=C(\\F)CC",
      "barrier": 19,
      "reaction_energy": 6,
      "error": 1,
      "type": "[1,3] shift of a group"
    },
    {
      "product": "C=NC(=N)/C=C(/Cl)CC.F",
      "barrier": 29,
      "reaction_energy": 12,
      "error": 1,
      "type": "loss of hydrogen fluoride"
    },
    {
      "product": "C=C.C=NC(N)/C=C(\\F)Cl",
      "barrier": 74,
      "reaction_energy": 42,
      "error": 1,
      "type": "loss of ethylene"
    },
    {
      "product": "C/N=C(\\N)[C@@H]1[C@@H](C)[C@@]1(F)Cl",
      "barrier": 84,
      "reaction_energy": 6,
      "error": 1
    }
  ]
}

{
  "reactant": "CN[C@@]12CC[C@@H](C[C@@H]1NN)N2",
  "reactions_kcal_mol": [
    {
      "product": "C/N=C1\\CCC(CCNN)N1",
      "barrier": 73,
      "reaction_energy": 0,
      "error": 1
    }
  ]
}

{
  "reactant": "CC[C@@]1(C)CC/C1=N\\[C@@H](C)N",
  "reactions_kcal_mol": [
    {
      "product": "C=CN.CCC(C)(C#N)CC",
      "barrier": 70,
      "reaction_energy": 0,
      "error": 1
    }
  ]
}

{
  "reactant": "C#CC(O)(CN)ON",
  "reactions_kcal_mol": [
    {
      "product": "C#CC(=O)CN.NO",
      "barrier": 45,
      "reaction_energy": 10,
      "error": 1
    },
    {
      "product": "C=C=C(O)CN.N=O",
      "barrier": 47,
      "reaction_energy": 27,
      "error": 2
    },
    {
      "product": "C=C=C(O)ON.C=N",
      "barrier": 53,
      "reaction_energy": 27,
      "error": 1
    },
    {
      "product": "C#C.NCC(=O)ON",
      "barrier": 64,
      "reaction_energy": -1,
      "error": 1,
      "type": "loss of acetylene"
    },
    {
      "product": "NOC1(O)C=CNC1",
      "barrier": 79,
      "reaction_energy": -31,
      "error": 2
    }
  ]
}